Reactions found by calculation (electronic energies, gas phase; reactants and products apart; closed-shell steps only)

CC(C)(N)[CH:1]1[CH2:2][O:3]1>>CC(C)(N)[CH2:1][CH:2]=[O:3]
broken C1-O3, C2-H4; formed C1-H4
energy change -21.7 ± 0.5 kcal/mol   Ea = 59.2 ± 2.1 kcal/mol

CC(C)(N)[CH:1]1[CH2:2][O:3]1>>CC(C)(N)[C:1]([CH3:2])=[O:3]
broken C1-H4, C2-O3; formed C2-H4
energy change -27.3 ± 0.5 kcal/mol   Ea = 61.6 ± 2.1 kcal/mol

C[C:1]([CH3:2])([NH2:3])[CH:4]1C[O:5]1>>C[C:1](=[NH:3])[CH:4](C[OH:5])[CH3:2]
broken C1-C2, N3-H6, C4-O5; formed C2-C4, O5-H6
energy change -19.3 ± 0.5 kcal/mol   Ea = 63.7 ± 0.5 kcal/mol

CC(C)([NH2:1])[CH:2]1CO1>>CC(C)([NH3+:1])[C-:2]1CO1
broken C2-H3; formed N1-H3
energy change 70.5 ± 0.5 kcal/mol   Ea = 72.3 ± 0.5 kcal/mol

C[C:2](C1CO1)([CH3:1])[NH2:3]>>C[C:2](C1CO1)=[CH2:1].[NH3:3]
broken C1-H4, C2-N3; formed N3-H4
energy change 17.7 ± 0.5 kcal/mol   Ea = 72.8 ± 0.5 kcal/mol

C[C:2](C1CO1)([CH3:1])[NH2:3]>>C[C:2](C1CO1)=[NH:3].[CH4:1]
broken C1-C2, N3-H4; formed C1-H4
energy change 14.7 ± 0.5 kcal/mol   Ea = 85.9 ± 2.1 kcal/mol

C[C:3](C)(C=[C:4](C)C)[PH:2][CH3:1]>>C[C:3](C)=C[CH:4](C)C.[CH2:1]=[PH:2]
broken C1-H5, P2-C3; formed C4-H5
energy change 26.4 ± 0.6 kcal/mol   Ea = 46.5 ± 0.6 kcal/mol

CC1=C(F)[CH2:1][N:2]=[N:3][CH:4]1C>>C/C(C(F)=[CH2:1])=[CH:4]/C.[N:2]#[N:3]
broken C1-N2, N3-C4
energy change -38.7 ± 0.7 kcal/mol   Ea = 15.3 ± 0.7 kcal/mol

CC1=C(F)CN=[N:1][CH:2]1C>>CC1=C(F)CN=[NH+:1][C-:2]1C
broken C2-H3; formed N1-H3
energy change 8.4 ± 0.6 kcal/mol   Ea = 55.1 ± 0.6 kcal/mol

CC1[C:1](C)=[C:2](F)[CH2:3]N=[N:4]1>>C[C@@H]1[C@:1]2(C)[C@@H:2](F)[CH:3]=N[N:4]12
broken C3-H5; formed C1-N4, C2-H5
energy change 9.8 ± 0.6 kcal/mol   Ea = 59.2 ± 0.7 kcal/mol

CC1=C(F)[CH2:1]N=N[CH:2]1[CH3:3]>>Cc1c(F)[cH:1]nn[cH:2]1.[CH4:3]
broken C1-H4, C2-C3; formed C3-H4
energy change -10.6 ± 0.6 kcal/mol   Ea = 62.5 ± 0.6 kcal/mol

CC(=O)N(C[SH:3])[N:2]=[CH2:1]>>CC(=O)N1C[S:3][CH2:1][NH:2]1
broken S3-H4; formed C1-S3, N2-H4
energy change -7.7 ± 0.6 kcal/mol   Ea = 43.5 ± 0.6 kcal/mol

C=N[N:1](C[SH:2])C(C)=O>>C=N[NH+:1](C[S-:2])C(C)=O
broken S2-H3; formed N1-H3
energy change 46.4 ± 0.6 kcal/mol   Ea = 48.9 ± 0.6 kcal/mol

CC([N:3](CS)[N:2]=[CH2:1])=[O:4]>>C/C(=[N:3]\CS)[OH:4].[CH:1]#[N:2]
broken C1-H5, N2-N3; formed O4-H5
energy change -0.3 ± 0.6 kcal/mol   Ea = 51.6 ± 0.6 kcal/mol

C=N[N:1](C(C)=[O:4])[CH2:2][SH:3]>>C=N/[N:1]=C(/C)[OH:4].[CH2:2]=[S:3]
broken N1-C2, S3-H5; formed O4-H5
energy change 28.5 ± 0.6 kcal/mol   Ea = 56.7 ± 0.6 kcal/mol

CC([N:3](CS)[N:2]=[CH2:1])=[O:4]>>C/C(=[N:3]/CS)[OH:4].[CH:1]#[N:2]
broken C1-H5, N2-N3; formed O4-H5
energy change -0.3 ± 0.6 kcal/mol   Ea = 62.3 ± 0.6 kcal/mol

CC(=O)N(CS)[N:2]=[CH2:1]>>CC(=O)N(CS)[NH:2][CH:1]
broken C1-H3; formed N2-H3
energy change 43.1 ± 0.6 kcal/mol   Ea = 83.8 ± 0.6 kcal/mol

[SiH3][CH:3](C=[CH2:4])[NH:2]C=[CH2:1]>>[SiH3]/[CH:3]=C/[CH2:4][CH2:1]C=[NH:2]
broken N2-C3; formed C1-C4
energy change -10.0 ± 0.5 kcal/mol   Ea = 32.4 ± 0.5 kcal/mol

C=[CH:1][NH:2][CH:3]([SiH3])C=[CH2:4]>>C=[C:1]=[NH:2].[SiH3]/[CH:3]=C/[CH3:4]
broken C1-H5, N2-C3; formed C4-H5
energy change 16.5 ± 0.5 kcal/mol   Ea = 60.4 ± 0.5 kcal/mol

C=[CH:4][CH:3]([SiH3])[NH:2]C=[CH2:1]>>C([CH3:1])=[NH:2].C=[C:4]=[CH:3][SiH3]
broken N2-C3, C4-H5; formed C1-H5
energy change 20.1 ± 0.5 kcal/mol   Ea = 60.6 ± 0.5 kcal/mol

C=CC([SiH3])[NH:2]C=[CH2:1]>>C=CC([SiH3])/[N:2]=C/[CH3:1]
broken N2-H3; formed C1-H3
energy change -6.0 ± 0.5 kcal/mol   Ea = 63.1 ± 0.5 kcal/mol

C=C[NH:1][CH:2]([CH:3]=[CH2:4])[SiH3:5]>>C=C/[N:1]=[CH:2]\[CH:3]([CH3:4])[SiH3:5]
broken N1-H6, C2-Si5; formed C3-Si5, C4-H6
energy change -6.5 ± 0.5 kcal/mol   Ea = 68.8 ± 0.5 kcal/mol

B/C=N/N[CH:1]([OH:2])[NH:3]C#N>>B/C=N/N/[CH:1]=[N:3]\C#N.[OH2:2]
broken C1-O2, N3-H4; formed O2-H4
energy change 9.5 ± 0.6 kcal/mol   Ea = 45.2 ± 0.7 kcal/mol

B/C=N/N[CH:1]([OH:2])[NH:3]C#N>>B/C=N/N/[CH:1]=[N:3]/C#N.[OH2:2]
broken C1-O2, N3-H4; formed O2-H4
energy change 8.5 ± 0.6 kcal/mol   Ea = 50.2 ± 0.7 kcal/mol

B/C=N/[NH:1][CH:2](NC#N)[OH:3]>>B/C=N/[N:1]=[CH:2]\NC#N.[OH2:3]
broken N1-H4, C2-O3; formed O3-H4
energy change 15.1 ± 0.6 kcal/mol   Ea = 50.9 ± 0.7 kcal/mol

B/C=N/[NH:1][CH:2](NC#N)[OH:3]>>B/C=N/[N:1]=[CH:2]/NC#N.[OH2:3]
broken N1-H4, C2-O3; formed O3-H4
energy change 11.5 ± 0.6 kcal/mol   Ea = 63.1 ± 0.7 kcal/mol

CC[NH:1]/C(C)=[N:2]/C>>CC/[N:1]=C(\C)[NH:2]C
broken N1-H3; formed N2-H3
energy change -0.3 ± 0.5 kcal/mol   Ea = 44.2 ± 0.5 kcal/mol

C/C([NH:2][CH2:1]C)=[N:3]\C>>CC(=[NH:2])[N:3](C)[CH2:1]C
broken C1-N2; formed C1-N3
energy change -0.8 ± 0.5 kcal/mol   Ea = 74.6 ± 0.5 kcal/mol

C/N=C(\C)[NH:3][CH2:2][CH3:1]>>C/N=C(\C)[NH2:3].[CH2:1]=[CH2:2]
broken C1-H4, C2-N3; formed N3-H4
energy change 21.3 ± 0.5 kcal/mol   Ea = 83.3 ± 0.5 kcal/mol

CCN/C([CH3:1])=[N:2]/C>>CCNC(=[CH2:1])[NH:2]C
broken C1-H3; formed N2-H3
energy change 8.2 ± 0.5 kcal/mol   Ea = 84.5 ± 0.5 kcal/mol

C/N=C(\C)[NH:3][CH2:2][CH3:1]>>C/N=C(\C)[N:3]=[CH2:2].[CH4:1]
broken C1-C2, N3-H4; formed C1-H4
energy change 25.9 ± 0.5 kcal/mol   Ea = 87.2 ± 2.1 kcal/mol

CC[NH:1]/[C:2](=N/C)[CH3:3]>>CC[N:1]=[C:2]=NC.[CH4:3]
broken N1-H4, C2-C3; formed C3-H4
energy change 20.9 ± 0.5 kcal/mol   Ea = 94.6 ± 0.5 kcal/mol

C1=C[O:1][CH:2]2C(=NC[NH:3]2)O1>>C(=C/[OH:1])/OC1=NC[N:3]=[CH:2]1
broken O1-C2, N3-H4; formed O1-H4
energy change -4.5 ± 0.6 kcal/mol   Ea = 64.9 ± 0.6 kcal/mol

C1N=C2O[CH:1]=[CH:2]OC2N1>>C1N=C2O[CH2:1][C:2]OC2N1
broken C2-H3; formed C1-H3
energy change 45.3 ± 0.7 kcal/mol   Ea = 66.1 ± 0.6 kcal/mol

C1=CO[C:4]2=N[CH2:3][NH:2][CH:1]2O1>>C1=CO[CH:4](N=[CH2:3])[C:1](=[NH:2])O1
broken C1-H5, N2-C3; formed C4-H5
energy change 8.8 ± 0.7 kcal/mol   Ea = 66.3 ± 0.7 kcal/mol

C1=[CH:1]OC2=NC[NH:4][CH:3]2[O:2]1>>C([CH2:1]OC1=NC[N:4]=[CH:3]1)=[O:2]
broken O2-C3, N4-H5; formed C1-H5
energy change -10.7 ± 0.7 kcal/mol   Ea = 107.0 ± 0.6 kcal/mol

C=C([C:1]#CN=[S:2])[SiH2:3]CN>>C=C1[C:1](=C=N[SH:2])[SiH:3]1CN
broken Si3-H4; formed C1-Si3, S2-H4
energy change -7.7 ± 2.1 kcal/mol   Ea = 31.8 ± 2.1 kcal/mol

C=C([C:1]#CN=S)[SiH2:2]CN>>C=C1[C@H:1](C#[N+][S-])[Si@@H:2]1CN
broken Si2-H3; formed C1-Si2, C1-H3
energy change -18.6 ± 2.1 kcal/mol   Ea = 34.1 ± 2.1 kcal/mol

C=[C:1](C#CN=[S:2])[SiH2:3]CN>>C=[C:1]=C=C=N[S:2][SiH2:3]CN
broken C1-Si3; formed S2-Si3
energy change -18.4 ± 2.1 kcal/mol   Ea = 44.8 ± 2.1 kcal/mol

C=C([SiH2]CN)[C:1]#C[N:2]=[S:3]>>C=C([SiH2]CN)[C:1](C#[N:2])=[S:3]
broken N2-S3; formed C1-S3
energy change -58.2 ± 2.1 kcal/mol   Ea = 48.2 ± 2.1 kcal/mol

CC(C)[CH:1](O)[N:2]=S>>CC(C)/[C:1](O)=[NH+:2]/[S-]
broken C1-H3; formed N2-H3
energy change -27.7 ± 2.1 kcal/mol   Ea = 27.7 ± 2.1 kcal/mol

C[CH:2]([CH3:1])[CH:3](O)N=[S:4]>>C[CH:2]=[CH2:1].O/[CH:3]=N\[SH:4]
broken C1-H5, C2-C3; formed S4-H5
energy change 5.1 ± 2.1 kcal/mol   Ea = 28.4 ± 2.1 kcal/mol

C[CH:1](C)[CH:2](O)[N:3]=S>>C[CH:1](C)/[N+:3]([S-])=[CH:2]/O
broken C1-C2; formed C1-N3
energy change -22.4 ± 2.1 kcal/mol   Ea = 33.3 ± 2.1 kcal/mol

C[CH:1](C)C(O)[N:2]=S>>C[C:1]1(C)C(O)[NH+:2]1[S-]
broken C1-H3; formed C1-N2, N2-H3
energy change 5.8 ± 2.1 kcal/mol   Ea = 40.9 ± 2.1 kcal/mol

CC(C)[CH:1](O)N=[S:2]>>CC(C)/[C:1](O)=N\[SH:2]
broken C1-H3; formed S2-H3
energy change -25.0 ± 2.1 kcal/mol   Ea = 49.2 ± 2.1 kcal/mol

CC(C)C([OH:1])[N:2]=[S:3]>>CC(C)C1[O:1][N:2]1[SH:3]
broken O1-H4; formed O1-N2, S3-H4
energy change 29.7 ± 2.1 kcal/mol   Ea = 57.5 ± 2.1 kcal/mol

CN1C[C:1](=[O:2])S1.CN1C[CH2:4][B:3]1C>>CN1C[C:1]2(S1)[O:2][B:3](C)N(C)C[CH2:4]2
broken B3-C4; formed C1-C4, O2-B3
energy change -55.6 ± 0.8 kcal/mol   Ea = 34.6 ± 0.8 kcal/mol

CN1C[C:1](=O)[S:2]1.CN1C[CH2:4][B:3]1C>>CN1C[C:1](=O)[CH2:4]CN(C)[B:3](C)[S:2]1
broken C1-S2, B3-C4; formed C1-C4, S2-B3
energy change -48.0 ± 0.8 kcal/mol   Ea = 45.2 ± 0.8 kcal/mol

CN1CC[B:4]1[CH3:3].CN1C[C:1](=O)[S:2]1>>CN(C[C:1](=O)[CH3:3])[S:2][B:4]1CCN1C
broken C1-S2, C3-B4; formed C1-C3, S2-B4
energy change -26.6 ± 0.8 kcal/mol   Ea = 51.0 ± 0.8 kcal/mol

C[C@@H](F)[C@@]1(N)[C@H:1]([NH2:2])[C@H:3]1O>>C[C@@H](F)[C@@](N)([CH:1]=[NH:2])[CH2:3]O
broken C1-C3, N2-H4; formed C3-H4
energy change -11.0 ± 0.6 kcal/mol   Ea = 54.7 ± 0.7 kcal/mol

N[C@@H]1[C@@H](O)[C@@]1(N)[C@@H:2]([CH3:1])[F:3]>>N[C@@H]1[C@@H](O)[C@@]1(N)[CH:2]=[CH2:1].[FH:3]
broken C1-H4, C2-F3; formed F3-H4
energy change 17.0 ± 0.7 kcal/mol   Ea = 58.5 ± 0.6 kcal/mol

C[C@@H:1](F)[C@:2]1(N)[C@H](O)[C@H:3]1N>>C/[C:1](F)=[C:2](\N)C(O)[CH2:3]N
broken C1-H4, C2-C3; formed C3-H4
energy change -11.0 ± 0.6 kcal/mol   Ea = 67.5 ± 2.2 kcal/mol

C[C@@H](F)[C@@:1]1(N)[C@H](N)[C@H:2]1[OH:3]>>C[C@@H](F)[C@@H:1](N)[C@H](N)[CH:2]=[O:3]
broken C1-C2, O3-H4; formed C1-H4
energy change -15.3 ± 0.6 kcal/mol   Ea = 71.0 ± 0.7 kcal/mol

C[C@@H](F)[C@@]1(N)[C@H:1](N)[C@H:2]1[OH:3]>>C[C@@H](F)[C@@](N)([CH2:1]N)[CH:2]=[O:3]
broken C1-C2, O3-H4; formed C1-H4
energy change -16.9 ± 0.6 kcal/mol   Ea = 75.8 ± 0.7 kcal/mol